Isomers by computed energy, kJ/mol (gas phase, no zero-point energy; best shapes found; ±3 kJ/mol)

| isomer | energy |
|---|---|
| CN[C@H]1CC[C@](C)(F)O1 | 0 |
| C/N=C/CCC(C)(O)F | 16 |
| C=NCCCC(C)(O)F | 37 |
| CN1CCCC(C)(F)O1 | 135 |